Computed reactions, easiest found (electronic energies, gas phase; reactants and products apart; closed-shell steps only)

Reactant: C=NN(N)C(=C)C
Product: C#N.CC(C)=NN
Barrier: 136 ± 3 kJ/mol
Reaction energy: -83 ± 2 kJ/mol

Reactant: C=NN(N)C(=C)C
Product: C/N=N/N.C=C=C
Barrier: 283 ± 2 kJ/mol
Reaction energy: 112 ± 2 kJ/mol

Reactant: C=NN(N)C(=C)C
Product: C=N[N+](=N)[C-](C)C
Barrier: 299 ± 2 kJ/mol
Reaction energy: 59 ± 2 kJ/mol

* * *

Reactant: CC1(C)[C@H]2C[C@@](C)(Cl)[C@]21O
Product: CC(C)[C@H]1C[C@@](C)(Cl)C1=O
Barrier: 290 ± 3 kJ/mol
Reaction energy: -87 ± 3 kJ/mol

Reactant: CC1(C)[C@H]2C[C@@](C)(Cl)[C@]21O
Product: C[C@@H](Cl)C[C@H]1C(=O)C1(C)C
Barrier: 356 ± 3 kJ/mol
Reaction energy: -5 ± 3 kJ/mol

* * *

Reactant: CO[C@](C)(/C=C\O)[C@@H](N)F
Product: COC(C)(C=N)/C=C\O.F
Barrier: 188 ± 3 kJ/mol
Reaction energy: 73 ± 3 kJ/mol

Reactant: CO[C@](C)(/C=C\O)[C@@H](N)F
Product: C/C(=C\CO)C(N)F.C=O
Barrier: 233 ± 3 kJ/mol
Reaction energy: 73 ± 3 kJ/mol

Reactant: CO[C@](C)(/C=C\O)[C@@H](N)F
Product: COC(C)/C=C\O.N=CF
Barrier: 456 ± 3 kJ/mol
Reaction energy: 85 ± 3 kJ/mol

* * *

Reactant: C=C1CC(Cl)=C(OC=O)S1
Product: C=C1CC(Cl)(C=O)C(=O)S1
Barrier: 186 ± 3 kJ/mol
Reaction energy: -51 ± 3 kJ/mol

Reactant: C=C1CC(Cl)=C(OC=O)S1
Product: C=C1C=CC(Cl)(OC=O)S1
Barrier: 292 ± 9 kJ/mol
Reaction energy: -24 ± 3 kJ/mol

Reactant: C=C1CC(Cl)=C(OC=O)S1
Product: O=CC[C@]12C[C@@]1(Cl)C(=O)S2
Barrier: 344 ± 3 kJ/mol
Reaction energy: 43 ± 3 kJ/mol

Reactant: C=C1CC(Cl)=C(OC=O)S1
Product: C=C/C=C(/Cl)C(=S)OC=O
Barrier: 353 ± 3 kJ/mol
Reaction energy: 51 ± 3 kJ/mol

* * *

Reactant: CC1OC[BH-](S)C1=[NH2+]
Product: CC1OC[BH-]2SC21[NH3+]
Barrier: 134 ± 2 kJ/mol
Reaction energy: 66 ± 2 kJ/mol

* * *

Reactant: C/C=N\C1NO1.O=C(O)CCF
Product: C/C=N\C1ON1C(O)(O)CCF
Barrier: 166 ± 4 kJ/mol
Reaction energy: -10 ± 4 kJ/mol

Reactant: C/C=N\C1NO1.O=C(O)CCF
Product: C/C=N\C1ON1C(=O)O.CCF
Barrier: 410 ± 4 kJ/mol
Reaction energy: 7 ± 4 kJ/mol